Calculated relative energies of isomers, kcal/mol (gas phase, no zero-point energy; best shapes found; from a machine-learned potential, ±0.6 kcal/mol)

isomer,energy
C=C(CC)/C(=C\SC)CBr,0.0
CC[C@@]1(C)C[C@@]1(C=S)CBr,4.8
[CH2-][S+]1CC(CC)=C(CBr)C1,33.3
[CH2-][S+]1C=C(CBr)C1(C)CC,44.8

---

isomer,energy
C/C(CC(=O)F)=N/C=O,0.0
C=C(F)O/C(C)=N/C=O,23.5
C=C(F)OC(=C)/N=C\O,36.7

---

isomer,energy
C=C(SN)C(C)(F)OC,0.0
CC[C@@]1(SN)O[C@]1(C)F,3.4
CO/C(C)=C(/CF)SN,11.0

---

isomer,energy
CCS(=O)OB(O)O,0.0
CS(=O)COB(O)O,10.6
C[S+](O)[CH-]OB(O)O,40.5
[CH2-][S+](O)COB(O)O,41.6

---

isomer,energy
NNCC1=CCCN1,0.0
NN1CC12CCCN2,12.9
N[NH2+]/C=C1/[CH-]CCN1,47.1

---

isomer,energy
CCN(O)C1=NCC1,0.0
C=NC(=C)N(O)CC,3.5
C=C([N-]C)[N+](=O)CC,34.8